Substituent effects on [R]CC(=O)OC(C)=O (loss of carbon dioxide), calculated (electronic energies, gas phase; products apart; closed-shell steps only; lowest routes found)

R = methyl: CCC(=O)OC(C)=O → CCC(C)=O.O=C=O

R,barrier / kJ/mol,reaction energy / kJ/mol
difluoromethyl,293 ± 3,-35 ± 3
amino,296 ± 2,-32 ± 2
methyl,297 ± 1,-30 ± 1
chloro,310 ± 2,-36 ± 2
dihydroxyboryl,318 ± 3,-47 ± 3